Computed reactions, easiest found (gas phase, electronic energies; reactants and products apart; closed-shell steps only)

reactant: COCC/C(C)=C(\Cl)CN
product: COCCC(C)=C=CN.Cl
barrier: 68.2 ± 0.7 kcal/mol
reaction energy: +28.4 ± 0.7 kcal/mol

reactant: COCC/C(C)=C(\Cl)CN
product: COCC[C@H](C)[C@@]1(Cl)CN1
barrier: 84.2 ± 0.7 kcal/mol
reaction energy: +10.7 ± 0.7 kcal/mol

reactant: COCC/C(C)=C(\Cl)CN
product: C.C/C(CC=O)=C(/Cl)CN
barrier: 90.0 ± 2.1 kcal/mol
reaction energy: -0.8 ± 0.7 kcal/mol

reactant: COCC/C(C)=C(\Cl)CN
product: C=N.COCC/C(C)=C\Cl
barrier: 90.3 ± 0.7 kcal/mol
reaction energy: +23.5 ± 0.7 kcal/mol

reactant: COCC/C(C)=C(\Cl)CN
product: C[C@]1([C@@H](Cl)CN)CCOC1
barrier: 93.7 ± 0.7 kcal/mol
reaction energy: -17.2 ± 0.7 kcal/mol


reactant: N#Cc1ccco1.Oc1ccccc1
product: N=C(c1ccco1)C1C=CC=CC1=O
barrier: 32.6 ± 1.0 kcal/mol
reaction energy: +8.0 ± 1.0 kcal/mol

reactant: N#Cc1ccco1.Oc1ccccc1
product: N#CC1=C[C@H]2[C@@H](O1)[C@@H]1C=C[C@@]2(O)C=C1
barrier: 40.2 ± 1.0 kcal/mol
reaction energy: +17.1 ± 1.0 kcal/mol

reactant: N#Cc1ccco1.Oc1ccccc1
product: N#C[C@H]1OC=C[C@@H]1[C@@H]1C=CC=CC1=O
barrier: 45.0 ± 1.0 kcal/mol
reaction energy: +15.4 ± 1.0 kcal/mol

reactant: N#Cc1ccco1.Oc1ccccc1
product: OC1=CC=C[C@H]2N=C=C3OC=C[C@@H]3[C@@H]12
barrier: 74.1 ± 1.0 kcal/mol
reaction energy: +69.0 ± 1.0 kcal/mol

reactant: N#Cc1ccco1.Oc1ccccc1
product: N=C=C1OC=CC1c1ccccc1O
barrier: 81.8 ± 1.1 kcal/mol
reaction energy: +25.2 ± 1.0 kcal/mol


reactant: C=C(C)C#N.C=CC=C
product: CC1(C#N)CC=CCC1
barrier: 21.3 ± 0.6 kcal/mol
reaction energy: -43.5 ± 0.6 kcal/mol

reactant: C=C(C)C#N.C=CC=C
product: C=C(C)C1=NCC=CC1
barrier: 31.1 ± 0.7 kcal/mol
reaction energy: -24.0 ± 0.6 kcal/mol

reactant: C=C(C)C#N.C=CC=C
product: C=CC(C)CC(=C)C#N
barrier: 36.0 ± 0.7 kcal/mol
reaction energy: -20.4 ± 0.6 kcal/mol

reactant: C=C(C)C#N.C=CC=C
product: C=CC1CN=C=C(C)C1
barrier: 43.9 ± 0.7 kcal/mol
reaction energy: +20.5 ± 0.6 kcal/mol

reactant: C=C(C)C#N.C=CC=C
product: C=C=CCC(=N)C(=C)C
barrier: 48.5 ± 0.7 kcal/mol
reaction energy: +4.9 ± 0.6 kcal/mol


reactant: CNC(C)O/C=C/F
product: C/C=N/C.O=CCF
barrier: 32.1 ± 0.6 kcal/mol
reaction energy: +3.5 ± 0.6 kcal/mol

reactant: CNC(C)O/C=C/F
product: C/C=N\C.O=CCF
barrier: 32.6 ± 0.6 kcal/mol
reaction energy: +7.1 ± 0.6 kcal/mol

reactant: CNC(C)O/C=C/F
product: C.C/N=C/O/C=C/F
barrier: 103.0 ± 0.6 kcal/mol
reaction energy: +11.3 ± 0.6 kcal/mol


reactant: C=C1OC(F)=C=C(N)C1C
product: C=C1OC(F)=CC(=N)C1C
barrier: 30.2 ± 0.7 kcal/mol
reaction energy: -37.0 ± 0.7 kcal/mol

reactant: C=C1OC(F)=C=C(N)C1C
product: C/C=C(/N)C#CF.C=C=O
barrier: 48.5 ± 0.7 kcal/mol
reaction energy: +31.9 ± 0.7 kcal/mol

reactant: C=C1OC(F)=C=C(N)C1C
product: C=C=CC.NC#CC(=O)F
barrier: 51.2 ± 0.7 kcal/mol
reaction energy: +16.5 ± 0.7 kcal/mol

reactant: C=C1OC(F)=C=C(N)C1C
product: CC1C(=O)CC(F)=C=C1N
barrier: 60.6 ± 0.7 kcal/mol
reaction energy: -16.4 ± 0.7 kcal/mol

reactant: C=C1OC(F)=C=C(N)C1C
product: CC(=O)C(C)C(=N)C#CF
barrier: 63.5 ± 0.8 kcal/mol
reaction energy: +2.1 ± 0.7 kcal/mol


reactant: CO.N#CCCl
product: COC(=N)CCl
barrier: 50.1 ± 0.4 kcal/mol
reaction energy: -18.2 ± 0.4 kcal/mol

reactant: CO.N#CCCl
product: COCC#N.Cl
barrier: 56.5 ± 0.4 kcal/mol
reaction energy: -1.2 ± 0.4 kcal/mol

reactant: CO.N#CCCl
product: CO.N=C=CCl
barrier: 56.9 ± 0.4 kcal/mol
reaction energy: +26.1 ± 0.4 kcal/mol

reactant: CO.N#CCCl
product: C=O.CC#N.Cl
barrier: 70.3 ± 0.4 kcal/mol
reaction energy: +2.1 ± 0.4 kcal/mol

reactant: CO.N#CCCl
product: C/N=C(\O)CCl
barrier: 74.6 ± 0.4 kcal/mol
reaction energy: -19.6 ± 0.4 kcal/mol


reactant: COCC/C(OC)=C(/C)N
product: COCCC(OC)C(C)=N
barrier: 67.8 ± 0.7 kcal/mol
reaction energy: -3.2 ± 0.7 kcal/mol

reactant: COCC/C(OC)=C(/C)N
product: COC/C=C(\OC)C(C)=N.[H][H]
barrier: 75.0 ± 0.7 kcal/mol
reaction energy: +34.0 ± 0.7 kcal/mol

reactant: COCC/C(OC)=C(/C)N
product: CO.COCC=C=C(C)N
barrier: 75.1 ± 0.7 kcal/mol
reaction energy: +31.6 ± 0.7 kcal/mol


reactant: C=C(C[SiH3])CCC
product: C=C.C=C(C)C[SiH3]
barrier: 59.3 ± 0.5 kcal/mol
reaction energy: +25.1 ± 0.5 kcal/mol

reactant: C=C(C[SiH3])CCC
product: CCCC1C[SiH2]C1
barrier: 66.7 ± 2.1 kcal/mol
reaction energy: -4.5 ± 0.5 kcal/mol

reactant: C=C(C[SiH3])CCC
product: CCC[C@H]1C[C@H]1[SiH3]
barrier: 75.2 ± 2.1 kcal/mol
reaction energy: +7.3 ± 0.5 kcal/mol

reactant: C=C(C[SiH3])CCC
product: C=C(C)CC(C)[SiH3]
barrier: 92.8 ± 0.5 kcal/mol
reaction energy: +1.3 ± 0.5 kcal/mol


reactant: COCC#N.Oc1ccccc1
product: COCC(=N)C1C=CC=CC1=O
barrier: 31.1 ± 0.9 kcal/mol
reaction energy: +9.3 ± 0.8 kcal/mol

reactant: COCC#N.Oc1ccccc1
product: COCC1=N[C@H]2C=C[C@@H]1C(O)=C2
barrier: 44.7 ± 0.8 kcal/mol
reaction energy: +22.5 ± 0.9 kcal/mol

reactant: COCC#N.Oc1ccccc1
product: COCC1=N[C@@H]2C=C[C@@]1(O)C=C2
barrier: 46.4 ± 0.9 kcal/mol
reaction energy: +23.2 ± 0.9 kcal/mol

reactant: COCC#N.Oc1ccccc1
product: COCC(=N)Oc1ccccc1
barrier: 51.3 ± 0.8 kcal/mol
reaction energy: -8.8 ± 0.8 kcal/mol

reactant: COCC#N.Oc1ccccc1
product: COC=C=N[C@H]1C=CC=C[C@@H]1O
barrier: 73.0 ± 0.8 kcal/mol
reaction energy: +46.2 ± 0.9 kcal/mol

reactant: COCC#N.Oc1ccccc1
product: CO[C@H](C#N)[C@@H]1C=C[C@@H](O)C=C1
barrier: 75.2 ± 0.8 kcal/mol
reaction energy: +12.1 ± 0.8 kcal/mol


reactant: N#CC1=NCOC1=S
product: C=NC1(C#N)SC1=O
barrier: 43.6 ± 0.6 kcal/mol
reaction energy: +22.1 ± 0.6 kcal/mol

reactant: N#CC1=NCOC1=S
product: N#Cc1[nH+]coc1[S-]
barrier: 54.5 ± 0.6 kcal/mol
reaction energy: +8.0 ± 0.6 kcal/mol

reactant: N#CC1=NCOC1=S
product: C#[N+]/C(C#N)=C(\O)[S-]
barrier: 64.5 ± 0.6 kcal/mol
reaction energy: +35.0 ± 0.6 kcal/mol

reactant: N#CC1=NCOC1=S
product: N#Cc1ncoc1S
barrier: 75.4 ± 0.6 kcal/mol
reaction energy: -7.5 ± 0.6 kcal/mol

reactant: N#CC1=NCOC1=S
product: N#CC(=C=S)N1CO1
barrier: 92.5 ± 2.1 kcal/mol
reaction energy: +76.0 ± 0.6 kcal/mol


reactant: C#N.O=[O+][O-]
product: C1=NOOO1
barrier: 18.7 ± 0.4 kcal/mol
reaction energy: -18.6 ± 0.4 kcal/mol


reactant: COC(=O)C#N.NN
product: COC(O)(C#N)NN
barrier: 32.2 ± 0.6 kcal/mol
reaction energy: -5.8 ± 0.6 kcal/mol

reactant: COC(=O)C#N.NN
product: COC(=O)C(=N)NN
barrier: 40.1 ± 0.6 kcal/mol
reaction energy: -26.0 ± 0.6 kcal/mol